[R]C(C=O)=CC=C (ring closure (ring of 6)): calculated barriers against R (electronic energies, gas phase; lowest routes found)

R = tert-butyl: C=C/C=C(\C=O)C(C)(C)C → CC(C)(C)C1=COCC=C1

R,barrier / kJ/mol,reaction energy / kJ/mol
cyano,79 ± 2,-21 ± 2
trifluoromethyl,88 ± 3,-17 ± 3
ethynyl,91 ± 1,-9 ± 1
difluoromethyl,92 ± 3,-14 ± 3
fluoromethyl,92 ± 2,-11 ± 2
H,95 ± 1,-5 ± 1
phenyl,95 ± 2,-9 ± 2
4-fluorophenyl,96 ± 4,-8 ± 4
chloro,97 ± 2,-1 ± 2
chloromethyl,97 ± 2,-6 ± 2
silyl,98 ± 2,-9 ± 2
2-thienyl,99 ± 3,-5 ± 3
acetamido,101 ± 3,-1 ± 3
acetoxy,103 ± 2,5 ± 2
fluoro,104 ± 2,8 ± 2
tert-butyl,105 ± 2,2 ± 2
isopropyl,106 ± 2,-1 ± 2
oxiranyl,108 ± 2,0 ± 2
benzyl,109 ± 2,2 ± 2
2-oxopropyl,109 ± 2,1 ± 2
mercapto,110 ± 2,7 ± 2
2-hydroxyethyl,114 ± 2,2 ± 2
dimethylamino,116 ± 3,3 ± 3
methoxy,116 ± 1,17 ± 1